Lowest calculated barriers found (gas phase, no zero-point energy; reactants and products apart; closed-shell steps only)

Start: C=CCN=C=[S+][BH2-]C
  C=CC/N=C/SBC   reaction energy -111 ± 2 kJ/mol, Ea = 49 ± 2 kJ/mol
  C=CC[S+]([BH2-]C)C#N   reaction energy 0 ± 2 kJ/mol, Ea = 109 ± 2 kJ/mol
  CBSC1=NCCC1   reaction energy -203 ± 2 kJ/mol, Ea = 204 ± 2 kJ/mol
  C=C=C.C[BH2-][SH+]C#N   reaction energy 170 ± 2 kJ/mol, Ea = 240 ± 2 kJ/mol
  C#C.C=N/C=[S+]\[BH2-]C   reaction energy 217 ± 2 kJ/mol, Ea = 324 ± 2 kJ/mol

---

Start: C#CCC(F)(S)C=O
  C#CC[C@]1(F)S[C@@H]1O   reaction energy 15 ± 2 kJ/mol, Ea = 147 ± 2 kJ/mol
  C=C=C.O=CC(F)=S   reaction energy 80 ± 2 kJ/mol, Ea = 163 ± 2 kJ/mol
  C#CCC(=S)C=O.F   reaction energy 39 ± 2 kJ/mol, Ea = 194 ± 2 kJ/mol
  C#C/C=C(\S)C=O.F   reaction energy 4 ± 2 kJ/mol, Ea = 218 ± 2 kJ/mol
  C#CCC(F)=S.[C-]#[O+].[H][H]   reaction energy 115 ± 2 kJ/mol, Ea = 258 ± 2 kJ/mol

---

Start: C[C@]1(O)S[C@H]2N[C@H]21
  C/C(O)=C/NC=S   reaction energy -112 ± 2 kJ/mol, Ea = 146 ± 2 kJ/mol
  C/C(O)=C\NC=S   reaction energy -97 ± 2 kJ/mol, Ea = 175 ± 9 kJ/mol
  O[C@H]1CS[C@H]2N[C@@H]12   reaction energy -37 ± 2 kJ/mol, Ea = 292 ± 2 kJ/mol
  C=C1S[C@H]2N[C@@H]12.O   reaction energy 77 ± 2 kJ/mol, Ea = 305 ± 2 kJ/mol

---

Start: C=C(F)C1=NC1.ClC1COC=N1
  FC1=C2CN2[C@H]2OC[C@@H](Cl)N2C1   reaction energy -29 ± 4 kJ/mol, Ea = 133 ± 4 kJ/mol
  C=C(F)[C@H]1CN1[C@@H]1N=C(Cl)CO1   reaction energy -102 ± 4 kJ/mol, Ea = 134 ± 4 kJ/mol
  C=C(F)[C@]1([C@H]2N=C(Cl)CO2)CN1   reaction energy -114 ± 4 kJ/mol, Ea = 155 ± 4 kJ/mol
  F[C@H](C[C@@H]1N=C(Cl)CO1)C1=NC1   reaction energy -79 ± 4 kJ/mol, Ea = 180 ± 4 kJ/mol
  F[C@H](C[C@H]1N=C(Cl)CO1)C1=NC1   reaction energy -80 ± 4 kJ/mol, Ea = 181 ± 4 kJ/mol
  C=C(F)[C@]1([C@H]2N[C@H](Cl)CO2)C=N1   reaction energy -44 ± 4 kJ/mol, Ea = 195 ± 4 kJ/mol
  C/C(F)=C1/CN1C1=NC(Cl)CO1   reaction energy -98 ± 4 kJ/mol, Ea = 197 ± 4 kJ/mol

---

Start: N=CON.NC(=O)C=O
  NO/C=N\C(O)C(N)=O   reaction energy -56 ± 3 kJ/mol, Ea = 115 ± 3 kJ/mol

---

Start: CC1(N=O)CCCNC1=S
  CC1(N=O)CCCN=C1S   reaction energy 43 ± 3 kJ/mol, Ea = 151 ± 3 kJ/mol
  CC1=CCCNC1=S.N=O   reaction energy 93 ± 3 kJ/mol, Ea = 178 ± 3 kJ/mol
  C/C(CCCN=C=S)=N/O   reaction energy -33 ± 3 kJ/mol, Ea = 198 ± 3 kJ/mol
  CC12CCCN=C1SN2O   reaction energy 75 ± 3 kJ/mol, Ea = 202 ± 3 kJ/mol
  C=CCN/C(S)=C(/C)N=O   reaction energy 111 ± 3 kJ/mol, Ea = 337 ± 9 kJ/mol
  C=NC(=S)C(C)(CC)N=O   reaction energy 120 ± 3 kJ/mol, Ea = 478 ± 3 kJ/mol

---

Start: S[C@]12CNN(CC[C@@H]1Cl)C2
  Cl.SC12C=CCN(C1)NC2   reaction energy 83 ± 3 kJ/mol, Ea = 254 ± 3 kJ/mol
  NC[C@]1(S)CN=CC[C@@H]1Cl   reaction energy -62 ± 3 kJ/mol, Ea = 293 ± 9 kJ/mol
  C[C@@]1(S)CNN=CC[C@@H]1Cl   reaction energy 2 ± 3 kJ/mol, Ea = 308 ± 9 kJ/mol
  CNN1CCC(Cl)C(=S)C1   reaction energy 65 ± 3 kJ/mol, Ea = 316 ± 3 kJ/mol
  S[C@@]12[CH-]N(CC[C@@H]1Cl)[NH2+]C2   reaction energy 291 ± 3 kJ/mol, Ea = 325 ± 3 kJ/mol
  S=C1CNN(CCCCl)C1   reaction energy 74 ± 3 kJ/mol, Ea = 332 ± 3 kJ/mol
  C=NN1CC[C@H](Cl)[C@@H](S)C1   reaction energy 26 ± 3 kJ/mol, Ea = 489 ± 3 kJ/mol

---

Start: C=C(C)/N=C\Br.N#CC1CSC1
  C=C(CC(=N)C1CSC1)/N=C\Br   reaction energy -29 ± 4 kJ/mol, Ea = 139 ± 4 kJ/mol
  C=C(C/N=C/C1CSC1)/N=C\Br   reaction energy 5 ± 4 kJ/mol, Ea = 191 ± 4 kJ/mol
  CC(CN=C=C1CSC1)/N=C\Br   reaction energy 36 ± 4 kJ/mol, Ea = 212 ± 4 kJ/mol
  C/C(C[C@H]1SC[C@H]1C#N)=N/CBr   reaction energy -89 ± 4 kJ/mol, Ea = 236 ± 9 kJ/mol
  CC(C)(/N=C\Br)[C@H]1SC[C@@H]1C#N   reaction energy -106 ± 4 kJ/mol, Ea = 364 ± 4 kJ/mol

---

Start: CC(=N)[C@]1(C)C[C@]1(C)O
  CC(=O)C/C(C)=C(/C)N   reaction energy -68 ± 3 kJ/mol, Ea = 45 ± 3 kJ/mol
  CC(=N)C(C)(C)C(C)=O   reaction energy -73 ± 3 kJ/mol, Ea = 309 ± 3 kJ/mol
  C=C1CC1(C)C(C)=N.O   reaction energy 114 ± 3 kJ/mol, Ea = 319 ± 3 kJ/mol

---

Start: C=C(N)C(=C=N)CC
  CCC1=C(N)CC1=N   reaction energy -31 ± 2 kJ/mol, Ea = 127 ± 2 kJ/mol
  CC/C(C#N)=C(/C)N   reaction energy -127 ± 2 kJ/mol, Ea = 153 ± 2 kJ/mol
  C=C.CC(N)=C=C=N   reaction energy 147 ± 2 kJ/mol, Ea = 274 ± 2 kJ/mol
  C.C=C(N)C(=C)C#N   reaction energy -19 ± 2 kJ/mol, Ea = 345 ± 2 kJ/mol

---

Start: C=C(C)N(C#N)NC
  C=N.CC(C)=NC#N   reaction energy -47 ± 2 kJ/mol, Ea = 160 ± 3 kJ/mol
  C=C(C)N=C=N.C=N   reaction energy -2 ± 2 kJ/mol, Ea = 180 ± 2 kJ/mol

---

Start: CNC/N=C\Br.O=CCC(O)F
  CNC/N=C\Br.F.O=CCC=O   reaction energy 61 ± 4 kJ/mol, Ea = 66 ± 4 kJ/mol
  CN/C=N/[C@H](Br)OCC[C@H](O)F   reaction energy -90 ± 4 kJ/mol, Ea = 154 ± 4 kJ/mol
  CNCN(C=O)[C@H](Br)C[C@@H](O)F   reaction energy -122 ± 4 kJ/mol, Ea = 320 ± 4 kJ/mol
  COC(F)CC=O.NC/N=C\Br   reaction energy 19 ± 4 kJ/mol, Ea = 331 ± 4 kJ/mol